Lowest calculated barriers found (gas phase, electronic energies; relative to separate molecules; ±0.8 kcal/mol)

reaction, barrier, reaction energy (kcal/mol)
CCC/C=N/C.CO/C=C/CP>>CCC[C@@H](NC)[C@@H](/C=C/P)OC,32.5,-12.4
CCC/C=N/C.CO/C=C/CP>>CCCC(NC)PC/C=C/OC,68.5,-16.6
CCC(=S)C/C(C)=N/[SiH3]>>CCC(=S)/C=C(/C)N[SiH3],53.2,-16.0